Isomers by computed energy, eV (electronic energies, gas phase; best shapes found; ±0.02 eV)

| isomer | energy |
|---|---|
| CC(=N)C=C=C=O | 0.00 |
| C=C1C=C(C=O)N1 | 0.31 |
| CC1=CC(=C=O)N1 | 0.57 |
| CC1=CC2C(=O)N12 | 0.97 |
| CC1=CC(C=O)=N1 | 1.19 |
| CC12C=C([O-])C1=[NH+]2 | 2.33 |

---

| isomer | energy |
|---|---|
| OCC1=NCCC1 | 0.00 |
| CC1CC(=N)CO1 | 0.25 |
| N=C1CCCOC1 | 0.30 |
| O/C=C1/CCCN1 | 0.36 |
| C=CCC(=N)CO | 0.65 |
| CC1CC(CO)=N1 | 0.96 |
| C=CC/C(N)=C\O | 0.96 |
| C=CCC1(N)CO1 | 1.28 |

---

| isomer | energy |
|---|---|
| O=C1CCCCC1Cl | 0.00 |
| C=C(Cl)C(=O)CCC | 0.86 |
| C=C(Cl)/C(O)=C/CC | 1.24 |
| CCCC1=C(Cl)CO1 | 2.05 |

---

| isomer | energy |
|---|---|
| C=CCOCCNC=O | 0.00 |
| O=CC1CCNCCO1 | 0.15 |
| C=CC(C=O)OCCN | 0.69 |
| C=CC(C=O)O[CH-]C[NH3+] | 3.29 |